Ring closure (ring of 4), calculated barrier and reaction energy (electronic energies, gas phase; from a machine-learned potential)

barrier, reaction energy in kcal/mol
C=C(S)C(=C)C1(C)CC1 → CC1(C2=C(S)CC2)CC1: 38.9 ± 0.6, 4.0 ± 0.6
C=C/C=C(\O)CCCl → OC1(CCCl)C=CC1: 54.0 ± 0.6, 13.5 ± 0.6
O=C=C1CC=CN=N1 → O=C1C2=NN=CC1C2: 44.4 ± 0.6, 42.6 ± 0.6
C=C=CC(=C)CC → C=C1C=C(CC)C1: 38.1 ± 0.3, -3.9 ± 0.3
C=C/C=C(\O)CCC → CCCC1(O)C=CC1: 54.4 ± 0.3, 14.3 ± 0.3
C/C(=N\C(Cl)=C=O)C(C)NO → C[C@H](NO)[C@@]1(C)N=C(Cl)C1=O: 29.1 ± 0.8, -9.5 ± 0.8
C=C1SCCC/C1=C\CN → NCC1CC2=C1CCCS2: 40.1 ± 0.7, 3.6 ± 0.7
CS/C(=C\Br)C(=O)C=N → CSC1=C(C=N)OC1Br: 42.2 ± 0.7, 20.1 ± 0.6
C=C(PC)/C(=C\C)OC → COC1=C(PC)CC1C: 43.9 ± 0.6, 0.3 ± 0.6
C=C(Br)C(=S)C(C)C → CC(C)C1=C(Br)CS1: 26.9 ± 0.6, -2.3 ± 0.6
CC/C=C(/C=S)NC → CCC1SC=C1NC: 32.3 ± 0.6, 4.7 ± 0.6
FC#CC1NS1 → FC1=[C-]C2S[NH+]12: 52.7 ± 0.5, 51.3 ± 0.5